Ring closure (ring of 4): 10 computed examples (gas phase, electronic energies; closed-shell steps only; ±0.6 kcal/mol)

(reaction energy; kcal/mol)
C=C(C)/N=C(/N)F | CC1=NC(N)(F)C1 | 9.0
C=C(N)C(=C=O)NC | CNC1=C(N)CC1=O | -13.2
C=CC1=C(C)NN(C#N)S1 | CC12CC=C1SN(C#N)N2 | 19.5
CCOC(=C=O)C=C1CC1 | CCOC1=CC2(CC2)C1=O | -21.8
C=CC(=O)C(C)C(C)(C)Cl | CC(C1=CCO1)C(C)(C)Cl | 25.1
C=C/C=C/C(C)(C)CC | CCC(C)(C)C1C=CC1 | 12.8
C=NC1=NP(C=S)CC1 | S=CP1CCC2=NCN21 | 16.3
C=C(Cl)C(=C=CC)SBr | C/C=C1/CC(Cl)=C1SBr | -6.3
BC(=C)/C(C)=C\F | BC1=C(C)C(F)C1 | 2.6
C/C=N/C(=C/N)C1(N)CC1 | C[C@H]1N=C(C2(N)CC2)[C@@H]1N | 3.1